Calculated barriers for different R in [R]N(C(=O)O)[Si](C)(C)C (loss of carbon dioxide) (electronic energies, gas phase; products apart; lowest routes found; machine-learned potential, ±0.03 eV)

R = cyclobutyl: C[Si](C)(C)N(C(=O)O)C1CCC1 → C[Si](C)(C)NC1CCC1.O=C=O

| R | barrier (eV) | reaction energy (eV) |
|---|---|---|
| bromo | 1.78 | 0.02 |
| cyclobutyl | 1.83 | 0.17 |
| trifluoromethyl | 1.91 | -0.31 |
| oxiranyl | 1.96 | 0.09 |
| cyanomethyl | 2.05 | 0.20 |